Calculated reactions, lowest barriers found (electronic energies, gas phase; reactants and products apart)

reaction, reaction energy, barrier (kcal/mol)
C#CC#CCN.C=C1SC1(C)F>>C/C(F)=C1/CC=C(C#CCN)S1  -64 ± 1  32 ± 2
C#CC(=O)C(C)CN>>C/C=C/N.C=C=C=O  27 ± 1  49 ± 1
C#CC(=O)C(C)CN>>C#C/C(O)=C(\C)CN  4 ± 1  49 ± 1
C#CC(=O)C(C)CN>>C/C=C\N.C=C=C=O  26 ± 1  50 ± 1
C#CC(=O)C(C)CN>>CC1CNC=CC1=O  -42 ± 1  79 ± 1
C=C=C=CC1C(C)=C1N>>C=C=C=C/C=C(/C)[C]N  0 ± 1  26 ± 1
C=C=C=CC1C(C)=C1N>>C=C=C=CCC(C)=C=N  -20 ± 1  75 ± 1
CC1=C(CCl)NCNC1>>C=C1CNCNC1=C.Cl  20 ± 1  47 ± 1
CC1=C(CCl)NCNC1>>C=C(C)C(=N)CCl.C=N  29 ± 1  52 ± 1
CC1=C(CCl)NCNC1>>C=N/C(CCl)=C(/C)CN  17 ± 1  58 ± 1
CC1=C(CCl)NCNC1>>CC1=C(CCl)[N-]C[NH2+]C1  38 ± 1  58 ± 1
CC1=C(CCl)NCNC1>>C=NC/C(C)=C(\N)CCl  13 ± 1  61 ± 1
CC1=C(CCl)NCNC1>>C=NCC(C)C(=N)CCl  10 ± 1  63 ± 1
CC1=C(CCl)NCNC1>>CC1=C([CH-]Cl)[NH2+]CNC1  57 ± 1  74 ± 1
CC1=C(CCl)NCNC1>>CC1=CNCN=C1CCl.[H][H]  25 ± 1  76 ± 1